Calculated reactions (gas phase, no zero-point energy; products apart; from a machine-learned potential, ±0.02 eV)

CN(S)[C@@H:2]([C@@H:1](C)Br)[Cl:3]>>CN(S)/[CH:2]=[C:1](/C)Br.[ClH:3]
broken C1-H4, C2-Cl3; formed Cl3-H4
barrier 1.73 eV, ΔE 1.03 eV

CN(S)[C@H:3](Cl)[C@@H:1](C)[Br:2]>>CN(S)/[C:3](Cl)=[CH:1]/C.[BrH:2]
broken C1-Br2, C3-H4; formed Br2-H4
barrier 2.65 eV, ΔE 1.11 eV

C[C@@H](Br)[C@@H:1]([Cl:2])[N:3](S)[CH3:4]>>CC(Br)/[CH:1]=[N:3]\S.[Cl:2][CH3:4]
broken C1-Cl2, N3-C4; formed Cl2-C4
barrier 3.55 eV, ΔE 0.75 eV